Lowest calculated barriers found (gas phase, no zero-point energy; reactants and products apart; closed-shell steps only; ±0.6 kcal/mol)

reaction, reaction energy, barrier (kcal/mol)
CCC(=O)CC(C)CCOC >> C/C=C(/O)CC(C)CCOC  +11.7  71.4
CCC(=O)CC(C)CCOC >> C/C=C(\O)CC(C)CCOC  +10.1  73.4
CCC(=O)CC(C)CCOC >> C=C.COCCC(C)CC=O  +31.0  85.2
CCC(=O)CC(C)CCOC >> C=O.CCC(=O)CC(C)CC  +8.3  90.3
C#CC(S)PO.NCCC(=S)S >> C#CC(S)[PH]1(O)SC1(S)CCN  -8.7  8.4
COC(N)(C#CCl)C=O >> C=O.NC(=C=CCl)C=O  -2.3  39.0
COC(N)(C#CCl)C=O >> COC1(C=O)[C-]=C(Cl)[NH2+]1  +47.2  54.1
COC(N)(C#CCl)C=O >> CO.N=C(C#CCl)C=O  +13.3  54.6
COC(N)(C#CCl)C=O >> COC(Cl)=C=C(N)C=O  -13.1  58.5
COC(N)(C#CCl)C=O >> CO[C@@]1(C#CCl)N[C@@H]1O  +18.2  67.2